Isomers, calculated energies in kcal/mol (gas phase, no zero-point energy; best shapes found; from a machine-learned potential)

CC(CO)COS(=O)(=O)O  0
COS(=O)(=O)OCCCO  15 ± 1
COS1(=O)(O)OCC1CO  72 ± 1
O=S1(O)(OCCCO)CO1  82 ± 1

---

N#CCC1=CCCC1Cl  0
C=C[C@]1(Cl)CC[C@@H]1C#N  24 ± 1
C=CC(Cl)(C=C)CC#N  24 ± 1
C=C[C@]1(Cl)[C@H](C)[C@H]1C#N  29 ± 1
N#CC[C@]1(Cl)[C@H]2CC[C@H]21  33 ± 1
C=C=NC/C=C(\Cl)C=C  49 ± 1
C=CC(Cl)(C=C)C=C=N  50 ± 1

---

CC1=NOC1[SiH3]  0
C/C(=C\[SiH3])N=O  0
C/C(C=[SiH2])=N\O  1 ± 2

---

C=C1BNCN(C)C1N  0
C=CBNCN(C)C=N  6 ± 1
CC1=[BH-]NC=[N+](C)C1N  11 ± 1
C=C(BNCNC)C=N  13 ± 1
C=C1[BH2-]NC=[N+](C)C1N  13 ± 1
CN1CNB[C@]2(C)N[C@H]12  15 ± 1
B=NCN(C)C(N)C=C  33 ± 1
C=C1[BH-]=NC[NH+](C)C1N  38 ± 1

---

C=N[C@](C[SiH3])(C1=NC1)[C@@H](C)N  0
C=N[C@@](C[SiH3])([C@@H](C)N)[C@H]1C=N1  4 ± 1
C[C@@H](N)[C@]1(C[SiH3])N(C)[C@@]12C=N2  21 ± 1
C[C@@H](N)[C@]1(C[SiH3])N(C)[C@]12C=N2  22 ± 1
C=N[C@](C[SiH3])(C1=CN1)[C@@H](C)N  32 ± 1

---

C=CC1SC(=S)/C(=C\O)N1C  0
C=C1C=[S+]C([S-])=C(NC)C1O  24 ± 2
C=C=CSC(=S)/C(=C\O)NC  28 ± 1
C=C=CS/C(S)=C(/C=O)NC  32 ± 1

---

O=C1CCC1CCl  0
C=C1OCC1CCl  18 ± 1
C=CCOC(=C)Cl  22 ± 1
C=C=C(CO)CCl  25 ± 1
C#CC(CO)CCl  27 ± 1

---

CO[SiH2]C(C)CCBr  0
CO[C@H](Br)C[C@H](C)[SiH3]  33 ± 1
CCCC(Br)OC[SiH3]  34 ± 1

---

CC(=N)NC(C)C(=O)O  0
CN[C@@H]1N[C@@H](C)C(=O)O1  12 ± 1
C[C@H]1NOC(=O)[C@H](C)N1  48 ± 1
C/C=N/C(C)C(=O)ON  55 ± 1
C[C@@H]1N[C@@H](C)[C@]2(O)ON12  65 ± 1
C[C@H]1NO[C@@]2(O)[C@H](C)N12  80 ± 1
CC(=C=O)NC(C)NO  82 ± 1

---

CC[C@H]1C(O)=C=CS[C@@H]1C  0
CC[C@H]1C(O)=C=CS[C@H]1C  0
C#C/C(O)=C(/CC)C(C)S  2 ± 1